Computed reactions and barriers (gas phase, no zero-point energy; reactants and products apart; machine-learned potential)

C/[C:4](Cl)=C/[S:3][CH2:2][CH3:1]>>C[CH:4](Cl)C=[S:3].[CH2:1]=[CH2:2]
broken C1-H5, C2-S3; formed C4-H5
Ea = 220 ± 2 kJ/mol; energy change 115 ± 2 kJ/mol

C[CH2:1][S:2]/[CH:3]=[C:4](/C)Cl>>C[CH2:1][C@H:3]1[S:2][C@@:4]1(C)Cl
broken C1-S2; formed C1-C3, S2-C4
Ea = 283 ± 9 kJ/mol; energy change -12 ± 2 kJ/mol

CCS/C=[C:1](/[CH3:2])[Cl:3]>>CCSC=[C:1]=[CH2:2].[ClH:3]
broken C1-Cl3, C2-H4; formed Cl3-H4
Ea = 296 ± 2 kJ/mol; energy change 136 ± 2 kJ/mol

CCS/[CH:1]=[C:2](/C)[Cl:3]>>CCS/[C:1](=[CH:2]/C)[Cl:3]
broken C1-H4, C2-Cl3; formed C1-Cl3, C2-H4
Ea = 380 ± 2 kJ/mol; energy change 4 ± 2 kJ/mol

NC(CP)C[S:3][CH2:2][NH2:1]>>NC(CP)C[SH:3].[NH:1]=[CH2:2]
broken N1-H4, C2-S3; formed S3-H4
Ea = 207 ± 2 kJ/mol; energy change 94 ± 2 kJ/mol

NCSC[CH:1]([NH2:2])[CH2:3]P>>NCSC/[CH:1]=[CH:3]/P.[NH3:2]
broken C1-N2, C3-H4; formed N2-H4
Ea = 272 ± 2 kJ/mol; energy change 62 ± 2 kJ/mol

NCS[CH2:1][CH:2](CP)[NH2:3]>>NCS/[CH:1]=[CH:2]\CP.[NH3:3]
broken C1-H4, C2-N3; formed N3-H4
Ea = 274 ± 2 kJ/mol; energy change 61 ± 2 kJ/mol

NCS[CH2:1][CH:2](CP)[NH2:3]>>NCS/[CH:1]=[CH:2]/CP.[NH3:3]
broken C1-H4, C2-N3; formed N3-H4
Ea = 295 ± 2 kJ/mol; energy change 60 ± 2 kJ/mol

NCSC[CH:1]([NH2:2])[CH2:3]P>>NCSC[CH:1]=[NH:2].P[CH3:3]
broken C1-C3, N2-H4; formed C3-H4
Ea = 427 ± 2 kJ/mol; energy change 76 ± 2 kJ/mol

C[N:1]1C2=C[NH:2][NH:3][CH:4]1SCS2>>C/[N:1]=C(\C=[NH:2])SCS[CH:4]=[NH:3]
broken N1-C4, N2-N3
Ea = 139 ± 3 kJ/mol; energy change -72 ± 3 kJ/mol

CN1C2=C[NH:1]N[CH:2]1[S:3]CS2>>C[N+]1=C(SC[SH:3])C=[N:1]N[CH-:2]1
broken N1-H4, C2-S3; formed S3-H4
Ea = 227 ± 3 kJ/mol; energy change 44 ± 3 kJ/mol

CN1C2NN[CH:2]=[C:1]1[S:4][CH2:3]S2>>CN1[C@@H]2NN[C@H:2]3[C@:1]1([CH2:3]S2)[S:4]3
broken C3-S4; formed C1-C3, C2-S4
Ea = 228 ± 9 kJ/mol; energy change -4 ± 3 kJ/mol

C1=C2SCSC(N[NH:3]1)[N:2]2[CH3:1]>>C1=[N:3]NC2SCSC1=[N:2]2.[CH4:1]
broken C1-N2, N3-H4; formed C1-H4
Ea = 340 ± 3 kJ/mol; energy change 69 ± 3 kJ/mol

CC(C)[C:1](C(C)C)([OH:2])[F:3]>>CC(C)[C:1](C(C)C)=[O:2].[FH:3]
broken C1-F3, O2-H4; formed F3-H4
Ea = 167 ± 3 kJ/mol; energy change 38 ± 3 kJ/mol

CC(C)[C:2](O)([CH:1](C)C)[F:3]>>CC(C)[C:2](O)=[C:1](C)C.[FH:3]
broken C1-H4, C2-F3; formed F3-H4
Ea = 234 ± 3 kJ/mol; energy change 87 ± 3 kJ/mol

CC(C)[C:1](F)([OH:2])[CH:3](C)C>>CC(C)[C:1](F)=[C:3](C)C.[OH2:2]
broken C1-O2, C3-H4; formed O2-H4
Ea = 339 ± 3 kJ/mol; energy change 88 ± 3 kJ/mol

CC(C)[C:1](F)([OH:2])[CH:3](C)C>>CC(C)[C:1](F)=[O:2].C[CH2:3]C
broken C1-C3, O2-H4; formed C3-H4
Ea = 360 ± 3 kJ/mol; energy change 26 ± 3 kJ/mol

C[CH:2]([CH3:1])[C:3](F)([OH:4])[CH:5](C)C>>C[CH:2]([C:3](F)=[O:4])[CH:5](C)C.[CH4:1]
broken C1-C2, C3-C5, O4-H6; formed C1-H6, C2-C5
Ea = 405 ± 3 kJ/mol; energy change 16 ± 3 kJ/mol

O=[C:1]1[O:2][CH2:3][PH:4]1>>O=[C:1]=[O:2].[CH2:3]=[PH:4]
broken C1-P4, O2-C3
Ea = 163 ± 2 kJ/mol; energy change -49 ± 1 kJ/mol

O=[C:1]1[O:2][CH2:3][PH:4]1>>O=[C:1]=[PH:4].[O:2]=[CH2:3]
broken C1-O2, C3-P4
Ea = 176 ± 2 kJ/mol; energy change 92 ± 1 kJ/mol

O=[C:1]1[O:2]C[PH:3]1>>C1[O:2][PH:3]1.[O+]#[C-:1]
broken C1-O2, C1-P3; formed O2-P3
Ea = 233 ± 1 kJ/mol; energy change 62 ± 2 kJ/mol

O=[C:1]1[O:2]C[PH:3]1>>O=[C:1]=[P:3]C[OH:2]
broken C1-O2, P3-H4; formed O2-H4
Ea = 263 ± 2 kJ/mol; energy change 25 ± 1 kJ/mol

C1OC(=[O:1])[PH:2]1>>C1OC([OH:1])=[P:2]1
broken P2-H3; formed O1-H3
Ea = 296 ± 2 kJ/mol; energy change 66 ± 2 kJ/mol

C[SiH2:1][CH2:2][N:3]1C(CO)[NH:4]1>>C[SiH2:1][NH:4]C(CO)[N:3]=[CH2:2]
broken Si1-C2, N3-N4; formed Si1-N4
Ea = 145 ± 2 kJ/mol; energy change -181 ± 2 kJ/mol

C[C@@:1]12[CH2:2][C@@:3]1(CF)[C:4]2=O>>C[C:1]([C:3](CF)=[CH2:2])=[C:4]=O
broken C1-C2, C3-C4
Ea = 187 ± 2 kJ/mol; energy change -87 ± 2 kJ/mol

C[C@@:1]12C[C@@:2]1(CF)[C:3]2=O>>C[C:1]1=[C:2](CF)C1.[O+]#[C-:3]
broken C1-C3, C2-C3
Ea = 191 ± 2 kJ/mol; energy change 49 ± 2 kJ/mol

C[C@@:1]12C[C@@:2]1([CH2:3][F:4])C2=O>>C[C:1]1([F:4])C[C:2](=[CH2:3])C1=O
broken C1-C2, C3-F4; formed C1-F4
Ea = 242 ± 2 kJ/mol; energy change -88 ± 2 kJ/mol

FC[C@:3]12C[C@:2]1([CH3:1])C2=[O:4]>>FC[C:3]1=C([OH:4])[C:2](=[CH2:1])C1
broken C1-H5, C2-C3; formed O4-H5
Ea = 247 ± 3 kJ/mol; energy change -32 ± 2 kJ/mol

C[C@@:1]12C[C@@:2]1([CH2:3]F)C2=[O:4]>>C[C:1]1=C([OH:4])/[C:2](=[CH:3]/F)C1
broken C1-C2, C3-H5; formed O4-H5
Ea = 249 ± 2 kJ/mol; energy change -28 ± 2 kJ/mol

ClC=[C:3]=[C:4]1CN1.FC1O[NH:2]C=[N:1]1>>F[C@@H]1O[N:2]=C[N:1]1/[C:3](=C/Cl)[C@H:4]1CN1
broken N2-H5; formed N1-C3, H5-C4
Ea = 139 ± 4 kJ/mol; energy change -222 ± 4 kJ/mol

CO/[CH:1]=[C:2](\N)C(C)(C(=O)F)[PH2:3]>>CO[CH2:1][C@:2]1(N)[C@](C)(C(=O)F)[PH:3]1
broken P3-H4; formed C1-H4, C2-P3
Ea = 206 ± 3 kJ/mol; energy change 5 ± 3 kJ/mol

CO/C=C(/C(C)(P)[C:2](F)=[O:3])[NH2:1]>>CO/C=C1/[C@@](C)(P)[C@@:2](F)([OH:3])[NH:1]1
broken N1-H4; formed N1-C2, O3-H4
Ea = 262 ± 3 kJ/mol; energy change 93 ± 3 kJ/mol

CO/C=C(\N)C(C)([PH2:1])[C:2](F)=[O:3]>>CO/C=C(\N)[C@@]1(C)[PH:1][C@:2]1(F)[OH:3]
broken P1-H4; formed P1-C2, O3-H4
Ea = 266 ± 3 kJ/mol; energy change 98 ± 3 kJ/mol

CO/C=C(\N)C(C)([PH2:1])[C:2](=O)[F:3]>>CO/C=C(\N)C(C)([PH:1][F:3])[CH:2]=O
broken P1-H4, C2-F3; formed P1-F3, C2-H4
Ea = 351 ± 3 kJ/mol; energy change -25 ± 3 kJ/mol

CO/C=[C:1](\[NH2:2])[C:3](C)(P)C(=O)F>>COC=[C:1]=[NH:2].C[CH:3](P)C(=O)F
broken C1-C3, N2-H4; formed C3-H4
Ea = 481 ± 3 kJ/mol; energy change 154 ± 3 kJ/mol

O/C(C1[BH2-][S:1]1)=[O+:2]/[CH3:3]>>OC(C1[BH2-][S+:1]1[CH3:3])=[O:2]
broken O2-C3; formed S1-C3
Ea = 220 ± 2 kJ/mol; energy change -117 ± 2 kJ/mol

CC[C:1](C)([Cl:2])[C:3](=[S:4])[BH:5]O>>CC[C@:1]1(C)[C@@H:3]([B:5](O)[Cl:2])[S:4]1
broken C1-Cl2, B5-H6; formed C1-S4, Cl2-B5, C3-H6
Ea = 127 ± 3 kJ/mol; energy change -166 ± 3 kJ/mol

CC[C:1](C)([Cl:2])[C:3](=[S:4])[BH:5]O>>CC[C@:1]1(C)[C@H:3]([B:5](O)[Cl:2])[S:4]1
broken C1-Cl2, B5-H6; formed C1-S4, Cl2-B5, C3-H6
Ea = 131 ± 3 kJ/mol; energy change -156 ± 3 kJ/mol

CC[C:1](C)(Cl)[C:2](=S)[BH:3]O>>CC[C:1](C)(Cl)[BH-:3](O)[C:2]#[S+]
broken C1-C2; formed C1-B3
Ea = 185 ± 3 kJ/mol; energy change 132 ± 3 kJ/mol

CCC(C)(Cl)[C:1](B[OH:3])=[S:2]>>CC[C@](C)(Cl)[C@@:1]1([SH:2])B[O:3]1
broken O3-H4; formed C1-O3, S2-H4
Ea = 195 ± 3 kJ/mol; energy change 117 ± 3 kJ/mol

C1C[C@@]2(C[C@H:2]([NH2:1])[F:3])C[C@@H]1O2>>C1C[C@@]2(C[CH:2]=[NH:1])C[C@@H]1O2.[FH:3]
broken N1-H4, C2-F3; formed F3-H4
Ea = 191 ± 3 kJ/mol; energy change 69 ± 3 kJ/mol

N[C@H:1]([F:2])[CH2:3][C@]12CC[C@H](C1)O2>>N/[CH:1]=[CH:3]/[C@]12CC[C@H](C1)O2.[FH:2]
broken C1-F2, C3-H4; formed F2-H4
Ea = 202 ± 3 kJ/mol; energy change 76 ± 3 kJ/mol

N[C@H](F)C[C@:1]12CC[C@H:2]([CH2:3]1)[O:4]2>>NC(F)C[C:1](CC[CH:2]=[O:4])=[CH2:3]
broken C1-O4, C2-C3
Ea = 230 ± 3 kJ/mol; energy change -22 ± 3 kJ/mol

N[C@H](F)C[C@:1]12CC[C@H:2]([CH2:3]1)[O:4]2>>NC(F)C[C:1](CC[CH:2]=[CH2:3])=[O:4]
broken C1-C3, C2-O4
Ea = 241 ± 3 kJ/mol; energy change -47 ± 3 kJ/mol

N[C@H](F)C[C@]12C[CH2:1][C@H:2](C1)[O:3]2>>NC(F)CC1([OH:3])C[CH:1]=[CH:2]C1
broken C1-H4, C2-O3; formed O3-H4
Ea = 305 ± 3 kJ/mol; energy change -72 ± 3 kJ/mol